[R]C(C)=NO (loss of hydrogen): calculated barriers against R (electronic energies, gas phase; products apart; closed-shell steps only; lowest routes found; from a machine-learned potential, ±0.4 kcal/mol)

R = trifluoromethyl: C/C(=N\O)C(F)(F)F → C=C(N=O)C(F)(F)F.[H][H]

R,barrier / kcal/mol,reaction energy / kcal/mol
tert-butyl,80.2,55.1
cyano,80.5,53.4
chloromethyl,80.8,52.9
trifluoromethyl,81.5,55.3
chloro,81.8,52.4
hydroxy,82.3,51.0
fluoro,83.4,55.6
trifluoromethoxy,83.5,56.0